Computed reactions, easiest found (gas phase, no zero-point energy; relative to separate molecules; products apart, ions in contact; closed-shell steps only; from a machine-learned potential)

{
  "reactant": "CCSC1=COCCC1NC",
  "reactions_kcal_mol": [
    {
      "product": "C=C.CCS/C(C=O)=C\\NC",
      "barrier": 45.1,
      "reaction_energy": 16.8,
      "error": 0.8,
      "type": "retro-[4+2] cycloaddition"
    },
    {
      "product": "CCSC1=COCC=C1.CN",
      "barrier": 63.3,
      "reaction_energy": 19.5,
      "error": 0.8,
      "type": "loss of methylamine"
    },
    {
      "product": "C=C(SCC)C(CC=O)NC",
      "barrier": 88.2,
      "reaction_energy": 8.5,
      "error": 2.1
    },
    {
      "product": "CCS[C@@H]1[C@@H]2CCO[C@H]1CN2",
      "barrier": 99.4,
      "reaction_energy": -8.0,
      "error": 0.8
    }
  ]
}

{
  "reactant": "C[C@@H]1C[C@@H](C)[C@H](Cl)C1=O",
  "reactions_kcal_mol": [
    {
      "product": "CC1=CC(=O)C(C)C1.Cl",
      "barrier": 58.7,
      "reaction_energy": 7.8,
      "error": 0.6,
      "type": "loss of hydrogen chloride"
    },
    {
      "product": "C=CCC(C)/C(O)=C\\Cl",
      "barrier": 72.3,
      "reaction_energy": 31.4,
      "error": 0.7
    },
    {
      "product": "CC1=C(O)[C@@H](Cl)[C@H](C)C1",
      "barrier": 78.5,
      "reaction_energy": 5.0,
      "error": 0.6,
      "type": "[1,3] hydrogen shift"
    },
    {
      "product": "C=CC[C@@H](C)[C@H](Cl)C=O",
      "barrier": 80.7,
      "reaction_energy": 23.6,
      "error": 0.7
    },
    {
      "product": "CCCC(C)C(Cl)=C=O",
      "barrier": 85.0,
      "reaction_energy": 28.0,
      "error": 0.7
    }
  ]
}

{
  "reactant": "C#C/C=C1\\NOC=C1C",
  "reactions_kcal_mol": [
    {
      "product": "C=C=Cc1nocc1C",
      "barrier": 30.8,
      "reaction_energy": -22.0,
      "error": 0.6,
      "type": "[1,5] hydrogen shift"
    }
  ]
}

{
  "reactant": "BC(=O)OC1CC1=O",
  "reactions_kcal_mol": [
    {
      "product": "O=C1CC1O[BH2-]C#[O+]",
      "barrier": 8.2,
      "reaction_energy": -21.0,
      "error": 0.6,
      "type": "[1,2] shift of a group"
    },
    {
      "product": "C=C(C=O)O[BH2-]C#[O+]",
      "barrier": 11.7,
      "reaction_energy": -54.1,
      "error": 0.6
    },
    {
      "product": "BC(=O)O.O=C1C=C1",
      "barrier": 41.1,
      "reaction_energy": 17.1,
      "error": 0.6
    }
  ]
}

{
  "reactant": "FC1(N=S)NSCOO1",
  "reactions_kcal_mol": [
    {
      "product": "N#[S+].O=C(F)NSC[O-]",
      "barrier": 23.2,
      "reaction_energy": -23.3,
      "error": 2.1
    },
    {
      "product": "[O-]OCS/[NH+]=C(\\F)N=S",
      "barrier": 28.3,
      "reaction_energy": 24.2,
      "error": 2.1,
      "type": "ring opening"
    },
    {
      "product": "F.S=NC1=NSCOO1",
      "barrier": 50.7,
      "reaction_energy": 6.7,
      "error": 2.1,
      "type": "loss of hydrogen fluoride"
    },
    {
      "product": "OOCS/N=C(\\F)N=S",
      "barrier": 65.1,
      "reaction_energy": 4.8,
      "error": 2.1
    }
  ]
}

{
  "reactant": "CC(=O)[O+]1CC1C",
  "reactions_kcal_mol": [
    {
      "product": "CC1=[O+]CC(C)O1",
      "barrier": 22.0,
      "reaction_energy": -38.7,
      "error": 0.3,
      "type": "[1,3] shift of a group"
    }
  ]
}

{
  "reactant": "CCC(C)(C)C#CCN",
  "reactions_kcal_mol": [
    {
      "product": "C=C.CC(C)=C=CCN",
      "barrier": 60.5,
      "reaction_energy": 25.9,
      "error": 0.7,
      "type": "loss of ethylene"
    },
    {
      "product": "CCC(C)(C)/C=C1\\CN1",
      "barrier": 91.2,
      "reaction_energy": 10.0,
      "error": 2.1
    },
    {
      "product": "C#CCN.C=C(C)CC",
      "barrier": 103.0,
      "reaction_energy": 26.8,
      "error": 0.6
    },
    {
      "product": "C#CCN.CC=C(C)C",
      "barrier": 103.1,
      "reaction_energy": 25.8,
      "error": 0.6
    }
  ]
}

{
  "reactant": "CS/C=C(/C)Br.OC1OC=C1Br",
  "reactions_kcal_mol": [
    {
      "product": "C=C(Br)[C@@H](SC)[C@H]1O[C@H](O)[C@@H]1Br",
      "barrier": 32.6,
      "reaction_energy": -32.6,
      "error": 0.8,
      "type": "addition"
    },
    {
      "product": "CS[C@H]([C@@H]1OC(O)=C1Br)[C@@H](C)Br",
      "barrier": 41.1,
      "reaction_energy": -26.9,
      "error": 0.8,
      "type": "addition"
    }
  ]
}

{
  "reactant": "C[C@@H](O)[C@@](C)(C#N)CO",
  "reactions_kcal_mol": [
    {
      "product": "CC(=C=N)CO.CC=O",
      "barrier": 52.6,
      "reaction_energy": 41.3,
      "error": 0.6,
      "type": "loss of acetaldehyde"
    },
    {
      "product": "C=O.CC(=C=N)C(C)O",
      "barrier": 55.9,
      "reaction_energy": 46.2,
      "error": 0.6,
      "type": "loss of formaldehyde"
    },
    {
      "product": "C=CO.CC(=C=N)CO",
      "barrier": 69.9,
      "reaction_energy": 50.5,
      "error": 0.6
    },
    {
      "product": "C=CC(C)(C#N)CO.O",
      "barrier": 72.5,
      "reaction_energy": 16.8,
      "error": 0.6,
      "type": "loss of water"
    },
    {
      "product": "C[C@@H](O)[C@]1(C)COC1=N",
      "barrier": 81.5,
      "reaction_energy": 10.4,
      "error": 0.7
    },
    {
      "product": "CC(C#N)CO.CC=O",
      "barrier": 93.8,
      "reaction_energy": 14.8,
      "error": 0.6,
      "type": "loss of acetaldehyde"
    }
  ]
}

{
  "reactant": "C=C=NN(P)C(C)=N",
  "reactions_kcal_mol": [
    {
      "product": "C/C(=N/P)NCC#N",
      "barrier": 24.4,
      "reaction_energy": -44.4,
      "error": 0.6,
      "type": "[3,3] sigmatropic shift"
    }
  ]
}

{
  "reactant": "CNC/C=C\\SN",
  "reactions_kcal_mol": [
    {
      "product": "CN/C=C/C=S.N",
      "barrier": 50.9,
      "reaction_energy": -6.0,
      "error": 0.6,
      "type": "loss of ammonia"
    },
    {
      "product": "C=CCSN.C=N",
      "barrier": 56.8,
      "reaction_energy": 15.6,
      "error": 0.5
    },
    {
      "product": "CNCCC=S=N",
      "barrier": 78.7,
      "reaction_energy": 16.6,
      "error": 0.5,
      "type": "[1,4] hydrogen shift"
    }
  ]
}

{
  "reactant": "C=C=C(C)C(C)([SiH3])/N=C/S",
  "reactions_kcal_mol": [
    {
      "product": "C=C=C(C)C(C)([SiH3])NC=S",
      "barrier": 27.7,
      "reaction_energy": -9.5,
      "error": 0.7,
      "type": "[1,3] hydrogen shift"
    },
    {
      "product": "CC#CCC(S)/N=C(\\C)[SiH3]",
      "barrier": 37.7,
      "reaction_energy": 0.8,
      "error": 0.7,
      "type": "[3,3] sigmatropic shift"
    },
    {
      "product": "C=C=C(C)C(C)[SiH2]/N=C/S",
      "barrier": 61.6,
      "reaction_energy": -25.5,
      "error": 0.7
    },
    {
      "product": "CC#CC.CC(=[SiH2])/N=C/S",
      "barrier": 62.4,
      "reaction_energy": 35.3,
      "error": 0.7
    },
    {
      "product": "C=C1C(=C)[C@@](C)([SiH3])N[C@@H]1S",
      "barrier": 66.5,
      "reaction_energy": -22.6,
      "error": 0.7
    }
  ]
}